Loss of hydrogen fluoride, calculated barrier and reaction energy (gas phase, electronic energies; products apart; closed-shell steps only; from a machine-learned potential, ±0.6 kcal/mol)

barrier, reaction energy in kcal/mol
CC(C)C#CC(F)Cl → CC(C)=C=C=CCl.F: 71.0, 15.1
CCC(C)=C=C(F)C(C)(C)P → C/C=C(/C)C#CC(C)(C)P.F: 65.0, 8.1
C/C(N)=C(\F)CSN → CC(N)=C=CSN.F: 73.1, 23.6
CC(CF)CCC=O → C=C(C)CCC=O.F: 64.2, 10.9
O=C=C1S[C@H](S)C[C@@H]1F → F.O=C=C1C=CC(S)S1: 53.8, 9.2
C=C(F)C1N=NCO1 → C#CC1N=NCO1.F: 80.0, 29.5